Lowest calculated barriers found (gas phase, electronic energies; products apart; closed-shell steps only)

O=C(O)[C@H](C[N+](=O)[O-])[C@@H]1CO1

| product | barrier (kcal/mol) | reaction energy (kcal/mol) | kind |
|---|---|---|---|
| O=C(O)[C@@H]1C=[N+]([O-])OC[C@@H]1O | 55 ± 1 | -4 ± 1 |  |
| [CH2-]/[O+]=C\C(C[N+](=O)[O-])C(=O)O | 64 ± 2 | 46 ± 1 | ring opening |
| O=C(O)[C@@H]1CN(O)O[C@]12CO2 | 65 ± 2 | 3 ± 1 |  |
| O=C(O)[C@H](/C=[N+](\[O-])O)[C@@H]1CO1 | 66 ± 1 | 13 ± 1 | [1,3] hydrogen shift |
| C=CC1CO1.O=C=O.O=NO | 69 ± 1 | 12 ± 1 |  |